Calculated reactions and barriers (electronic energies, gas phase; reactants and products apart; closed-shell steps only)

CCO[NH:1][C:2](C)(N(C)C)[O:3]C>>CCO/[N:1]=[C:2](\C)N(C)C.C[OH:3]
broken N1–H4, C2–O3; formed O3–H4
barrier 39 ± 1 kcal/mol, ΔE = +2 ± 1 kcal/mol

CCO[NH:1]C(C)(OC)[N:2](C)C>>CCO[N-:1]C(C)(OC)[NH+:2](C)C
broken N1–H3; formed N2–H3
barrier 51 ± 1 kcal/mol, ΔE = +47 ± 1 kcal/mol

CCO[NH:1][C:2](OC)(N(C)C)[CH3:3]>>CCO/[N:1]=[C:2](\OC)N(C)C.[CH4:3]
broken N1–H4, C2–C3; formed C3–H4
barrier 96 ± 1 kcal/mol, ΔE = +4 ± 1 kcal/mol

* * *

C[C:1]1=CC=N[CH:2]1C>>C[CH:1]1C=CN=[C:2]1C
broken C2–H3; formed C1–H3
barrier 28 ± 1 kcal/mol, ΔE = +2 ± 1 kcal/mol

CC1=CC=[N:1][CH:2]1C>>Cc1cc[nH:1][c:2]1C
broken C2–H3; formed N1–H3
barrier 35 ± 1 kcal/mol, ΔE = -13 ± 1 kcal/mol

C[C:1]1=CC=N[CH:2]1[CH3:3]>>C[C:1]1([CH3:3])C=CN=[CH:2]1
broken C2–C3; formed C1–C3
barrier 43 ± 1 kcal/mol, ΔE = +6 ± 1 kcal/mol

CC1=CC=[N:1][CH:2]1[CH3:3]>>Cc1cc[n:1]([CH3:3])[cH:2]1
broken C2–C3; formed N1–C3
barrier 56 ± 1 kcal/mol, ΔE = -6 ± 1 kcal/mol

* * *

C[C@@H:1]1[CH2:2][CH2:3]N=C2CC[C@H:4]21>>C1C[CH:4]=C1N=[CH2:3].C[CH:1]=[CH2:2]
broken C1–C4, C2–C3
barrier 67 ± 1 kcal/mol, ΔE = +48 ± 1 kcal/mol

C[C@@H:1]1CCN=C2C[CH2:2][C@H:3]21>>C[C:1]1=[CH:3]C(C[CH3:2])=NCC1
broken C1–H4, C2–C3; formed C2–H4
barrier 75 ± 2 kcal/mol, ΔE = -12 ± 1 kcal/mol

* * *

CCB(SC(C)O)[O:1][CH2:2][SH:3]>>CCB(SC(C)O)[OH:1].[CH2:2]=[S:3]
broken O1–C2, S3–H4; formed O1–H4
barrier 46 ± 1 kcal/mol, ΔE = +13 ± 1 kcal/mol

CCB(OCS)[S:1][CH:2](C)[OH:3]>>CCB(OCS)[SH:1].C[CH:2]=[O:3]
broken S1–C2, O3–H4; formed S1–H4
barrier 46 ± 1 kcal/mol, ΔE = +12 ± 1 kcal/mol

CCB(OCS)S[CH:1]([CH3:2])[OH:3]>>CCB(OCS)S[CH:1]=[CH2:2].[OH2:3]
broken C1–O3, C2–H4; formed O3–H4
barrier 72 ± 1 kcal/mol, ΔE = +16 ± 1 kcal/mol

* * *

C[CH:1](C#[N:2])CN.NS[CH:3]=[O:4]>>C[C:1](=C=[N:2][CH:3](SN)[OH:4])CN
broken C1–H5; formed N2–C3, H5–O4
barrier 46 ± 1 kcal/mol, ΔE = +20 ± 1 kcal/mol

* * *

CC(=[CH2:1])[C@:2](C)([C@](C)(N)O)[N:3]=[NH:4]>>CC([CH3:1])=[C:2](C)C(C)(N)O.[N:3]#[N:4]
broken C2–N3, N4–H5; formed C1–H5
barrier 14 ± 1 kcal/mol, ΔE = -51 ± 1 kcal/mol

C=C(C)[C@@:1](C)([N:2]=[NH:3])[C@@:4](C)(O)[NH2:5]>>C=C(C)/[C:1](C)=[C:4](\C)O.[N:2]#[N:3].[NH3:5]
broken C1–N2, N3–H6, C4–N5; formed N5–H6
barrier 32 ± 1 kcal/mol, ΔE = -39 ± 1 kcal/mol

C=C(C)[C@@:1](C)(N=[NH:2])[C@@:3](C)(O)[NH2:4]>>C=C(C)/[C:1](C)=N/[NH2:2].C[C:3](O)=[NH:4]
broken C1–C3, N4–H5; formed N2–H5
barrier 35 ± 1 kcal/mol, ΔE = -5 ± 1 kcal/mol

C=C(C)[C@@](C)(N=N)[C@:1](C)([NH2:2])[OH:3]>>C=C(C)C(C)(N=N)[C:1](C)=[NH:2].[OH2:3]
broken C1–O3, N2–H4; formed O3–H4
barrier 58 ± 1 kcal/mol, ΔE = +11 ± 1 kcal/mol